Isomers, calculated energies in eV (gas phase, electronic energies; best shapes found; from a machine-learned potential, ±0.013 eV)

O/C=C1/CCCO1  0.00
OCC1=CCCO1  0.11
O=C/C=C\CCO  0.14
O/C=C1\CCCO1  0.17
OC=C=CCCO  1.17

N=CC(=O)F  0.00
FC1=CNO1  3.30
FC1[C]NO1  4.40